Calculated relative energies of isomers, eV (gas phase, electronic energies; best shapes found; machine-learned potential, ±0.03 eV)

C[C@H]1NC(=S)[C@@](C)(Cl)C1=N < CCNC(=S)C(C)(Cl)C#N < C[C@H]1N=C(S)[C@@](C)(Cl)C1=N < C[C@]12NC(=S)[C@@](C)(Cl)[C@H]1N2 < CC1=[NH+][C@@H]([S-])[C@@](C)(Cl)C1=N < C[C@H]1N=C([S-])[C@@](C)(Cl)C1=[NH2+]
0.00, 0.33, 0.41, 0.63, 1.48, 1.58